Loss of isocyanic acid: 5 computed examples (gas phase, no zero-point energy; products apart; closed-shell steps only; from a machine-learned potential, ±0.6 kcal/mol)

reaction energy, barrier in kcal/mol
NC(=O)[C@@H]1CC[C@H]1CF>>FCC1CCC1.N=C=O  20.1  88.5
NC(=O)[C@@H]1CC[C@H]1N>>N=C=O.NC1CCC1  20.6  89.6
NC(=O)C1CCC1>>C1CCC1.N=C=O  18.3  87.5
NCC(=O)C(O)(CBr)N=C=O>>N=C=O.NCC(=O)/C(O)=C/Br  14.1  59.0
NC(=O)[C@@H]1CC[C@H]1c1ccc(N)cc1>>N=C=O.Nc1ccc(C2CCC2)cc1  19.8  90.0